Computed reactions and their energies (electronic energies, gas phase; reactants and products apart; closed-shell steps only)

Start: CC(OCN)SCO

| product | reaction energy (kcal/mol) | kind |
|---|---|---|
| C=O.CC(S)OCN | +19.7 ± 0.6 | loss of formaldehyde |
| C=N.CC(O)SCO | +16.1 ± 0.6 |  |
| C=CSCO.NCO | +18.4 ± 0.6 |  |
| NCOCCSCO | +7.6 ± 0.6 |  |

* * *

Start: C=CPOCC1CC1

| product | reaction energy (kcal/mol) | kind |
|---|---|---|
| CC=P.O=CC1CC1 | +17.1 ± 0.6 |  |
| C/C=P/OCC1CC1 | -5.4 ± 0.6 | [1,3] hydrogen shift |
| C1CC1COP1CC1 | -5.2 ± 0.6 |  |
| C=C1CC1.C=CPO | +25.5 ± 0.6 |  |

* * *

Start: C[N-]/C(C=[SH+])=C/C(F)=C=O

| product | reaction energy (kcal/mol) | kind |
|---|---|---|
| C/N=C(C=S)/C=C(/F)[C]O | +13.2 ± 2.1 | [1,7] hydrogen shift |

* * *

Start: C=C(F)C(=C)CCO

| product | reaction energy (kcal/mol) | kind |
|---|---|---|
| C=C(C)C(=C)F.C=O | +17.1 ± 0.6 | loss of formaldehyde |
| OCCC1=C(F)CC1 | +8.3 ± 0.6 | ring closure (ring of 4) |
| C=C1CCOC1(C)F | -18.5 ± 0.6 |  |
| C/C(F)=C1/CCOC1 | -8.2 ± 0.6 |  |
| C=CC(=C)C(=C)F.O | +11.7 ± 0.6 | loss of water |
| C#CC(=C)CCO.F | +26.2 ± 0.6 | loss of hydrogen fluoride |

* * *

Start: C1=C2CCCC12.CC(Br)C1=CS1

| product | reaction energy (kcal/mol) | kind |
|---|---|---|
| CC(Br)C12[CH-][S+]1C1C3CCCC312 | -49.1 ± 0.8 | [2+2] cycloaddition |

* * *

Start: B1OCOCS1.N#COCCl

| product | reaction energy (kcal/mol) | kind |
|---|---|---|
| ClCO/C=N/B1OCOCS1 | -50.2 ± 0.8 | addition |